Calculated reactions, lowest barriers found (gas phase, electronic energies; closed-shell steps only; from a machine-learned potential, ±0.6 kcal/mol)

product, barrier, reaction energy (kcal/mol)

# CCP1CCCC(=N)C1
C=C(N)CC/C=P/CC	57.4	29.0
CCP1CCC=C(N)C1	91.0	5.2
CCP(C)CCCC#N	98.0	3.1
CCCP(CC)CC#N	99.3	3.1

# C=C1OCNC(C)C1=N
C=NC(C)C(=N)C(C)=O	44.4	-3.7
C=NC(C)C(=N)C(=C)O	45.8	5.9
C=C(OC=N)/C(N)=C\C	73.0	6.4

# CN1CCC(C)(C)O1
C=NCCC(C)(C)O	57.0	-24.6